Reactions found by calculation (gas phase, electronic energies; products apart; ±3 kJ/mol)

CC(=N)[C@]1(C)C[NH:1][C@@H:2]1[F:3] → CC(=N)C1(C)C[N:1]=[CH:2]1.[FH:3] (loss of hydrogen fluoride): broken N1–H4, C2–F3; formed F3–H4; reaction energy 69 kJ/mol   Ea = 184 kJ/mol

C[C@@]1(C([CH3:1])=[NH:2])CN[C@@H]1F → C[C@@]1(C(=[CH2:1])[NH2:2])CN[C@@H]1F ([1,3] hydrogen shift): broken C1–H3; formed N2–H3; reaction energy 13 kJ/mol   Ea = 284 kJ/mol

C[C:1](=[NH:2])[C@:3]1(C)CN[C@@H]1F → C[C:1]#[N:2].C[C@H:3]1CN[C@@H]1F (fragmentation): broken C1–C3, N2–H4; formed C3–H4; reaction energy 27 kJ/mol   Ea = 414 kJ/mol